Isomers by computed energy, kJ/mol (gas phase, electronic energies; best shapes found; machine-learned potential)

C/[O+]=C/C1=NC([S-])=CC1P < COC=C=NC(=S)/C=C\P < COC=C=N/C(S)=C\C=P < COC1[C]N/C(=C\C=P)S1
0, 5 ± 9, 7 ± 9, 14 ± 9

---

C#CSC1=C(C)O[C@H](Cl)[C@H]1C < C[C@@H](C#CCC=C=S)[C@H](O)Cl < C#CSC(=C=C)[C@H](C)[C@H](O)Cl < C=C=C1S[C]CO[C@H](Cl)[C@H]1C < C#C/C(=[S+]\[C-]=C)[C@H](C)[C@H](O)Cl
0, 54 ± 3, 120 ± 3, 184 ± 3, 247 ± 3

---

CN=C=NCC(=O)C(C)N < C=C(O)C(N)CC1=NN1C < C=C(ON=C=NC)C(C)N
0, 210 ± 3, 228 ± 3

---

CCCP(F)C(=O)CC < C/C=C(\O)P(F)CCC ≈ CC[C@]1(O)[C@@H](C)CP1F
0, 29 ± 3, 29 ± 3

---

C=C(C)C(N)/C=N/O < C=C1CN(O)CC1N < C=C1C[C@H](NO)[C@H]1N
0, 8 ± 2, 71 ± 2

---

CC1CCCN1N < C=CN(N)CCC < C/C=[N+](/N)[CH-]CC
0, 62 ± 2, 190 ± 2

---

CC1OC(C)(C)CC1=S < CC(=O)C(=S)CC(C)C < CC1OC(C)(C)C=C1S < C=CC(=S)CC(C)(C)O < C=C(C)CC(=S)C(C)O < C=C(C)OC(C)C(=C)S < C=COC(C)(C)CC=S < CC1[OH+]C(C)(C)C=C1[S-]
0, 10 ± 3, 17 ± 3, 57 ± 3, 64 ± 3, 90 ± 3, 113 ± 3, 203 ± 3

---

CC(=O)N(C)C(N)F < CO/C(C)=N/C(N)F < C=C(O)N(C)C(N)F
0, 62 ± 2, 99 ± 2

---

C=NC(=C)C(=N)C(=O)N=N < N=[N+]1CN=C2CNC2=C1[O-] < C/N=C1/CN=C1C(=O)N=N < C=NC1=C(C(=O)N=N)NC1 < C=NC1=CN/C1=C(\O)N=N
0, 22 ± 3, 44 ± 3, 59 ± 3, 107 ± 3

---

CC(Cl)CN(C)C(=O)O < CNCC(Cl)CC(=O)O < CN1CC(Cl)CC1(O)O
0, 45 ± 3, 75 ± 3